Computed activation energies (electronic energies, gas phase; relative to separate molecules; closed-shell steps only; machine-learned potential)

**C=CC(C)(S)Cl.O=c1[nH]occ1O**
1. C[C@](S)(Cl)CC[C@@H]1ONC(=O)C1=O; activation energy 32 ± 1 kcal/mol
2. C[C@H]([C@@H]1ONC(=O)C1=O)[C@](C)(S)Cl; activation energy 33 ± 1 kcal/mol
3. CC(S)(Cl)CCOc1co[nH]c1=O; activation energy 50 ± 1 kcal/mol
4. C[C@](S)(Cl)[C@H]1C[C@H]2ONC(=C2O)O1; activation energy 67 ± 1 kcal/mol

**C#CS[C@]1(O)O[C@@H]1C**
1. C#CSC(=O)C(C)O; activation energy 32 ± 1 kcal/mol
2. C=C=S.CC1OC1=O; activation energy 33 ± 1 kcal/mol
3. C#CS.CC1OC1=O; activation energy 38 ± 1 kcal/mol
4. C#CSC(C)C(=O)O; activation energy 45 ± 1 kcal/mol
5. C#CSC(O)(O)C=C; activation energy 60 ± 1 kcal/mol

**BO[C@H](C)[C@]1(C)NO1**
1. C[C@H]1O[BH2-][O+]2N[C@@]12C; activation energy 10 ± 1 kcal/mol
2. BOC(C)C(=O)NC; activation energy 43 ± 2 kcal/mol
3. BO.C=CC1(C)NO1; activation energy 75 ± 1 kcal/mol
4. CC1=C(C)[NH+](O)[BH2-]O1; activation energy 75 ± 1 kcal/mol

**CC1=CS[C@H](O)[C@@H]1C**
1. C[C@@H](C=O)[C@@H](C)C=S; activation energy 46 ± 1 kcal/mol
2. C/C(=C/S)C(C)C=O; activation energy 48 ± 1 kcal/mol
3. C/C(C=S)=C(\C)CO; activation energy 71 ± 1 kcal/mol
4. C/C(=C\O)C(C)C=S; activation energy 74 ± 1 kcal/mol
5. CC/C(C)=C\SC=O; activation energy 90 ± 1 kcal/mol

**CCCC(=O)SC(C)(O)Br**
1. CC(=O)Br.CCCC(O)=S; activation energy 16 ± 1 kcal/mol
2. Br.CCCC(=O)SC(C)=O; activation energy 34 ± 1 kcal/mol
3. C=C(O)Br.CCCC(O)=S; activation energy 55 ± 1 kcal/mol

**CC(=S)CCSCS**
1. C=S.CC(=S)CCS; activation energy 46 ± 1 kcal/mol
2. C[C@]1(S)CCS[C@H]1S; activation energy 57 ± 1 kcal/mol
3. C=C(S)CCSCS; activation energy 63 ± 1 kcal/mol
4. C/C(S)=C/CSCS; activation energy 63 ± 1 kcal/mol
5. CC(=S)CCCSS; activation energy 85 ± 1 kcal/mol

**CO[C-]1[S+]2OC12C(C)C**
1. COC(C=C(C)C)=S=O; activation energy 59 ± 2 kcal/mol

**CCC(CO)OCS**
1. C=S.CCC(O)CO; activation energy 42 ± 1 kcal/mol
2. CCC1CSCO1.O; activation energy 66 ± 1 kcal/mol
3. C/C=C/CO.OCS; activation energy 66 ± 1 kcal/mol
4. C=C(CC)OCS.O; activation energy 76 ± 1 kcal/mol
5. C=O.CCCOCS; activation energy 110 ± 1 kcal/mol

**CNC1=C(F)CN1N**
1. C=C(F)/C(=N/N)NC; activation energy 20 ± 1 kcal/mol
2. CNC1=[N+]([NH-])CC1F; activation energy 60 ± 1 kcal/mol
3. C[N-]C1=C(F)C[NH+]1N; activation energy 65 ± 1 kcal/mol

**C#CNCC(O)(S)CC**
1. C=C1NCC(O)(CC)S1; activation energy 31 ± 1 kcal/mol
2. C#CNCC(=S)CC.O; activation energy 42 ± 1 kcal/mol
3. C=C1NCC(S)(CC)O1; activation energy 43 ± 1 kcal/mol
4. C#CNCC(=O)CC.S; activation energy 46 ± 1 kcal/mol
5. C#CNC.CCC(O)=S; activation energy 80 ± 1 kcal/mol

**CNCC(C)(O)C=N**
1. CNC[C@]1(C)O[C@H]1N; activation energy 42 ± 1 kcal/mol
2. C/C(O)=C/N.C=NC; activation energy 44 ± 1 kcal/mol
3. CN/C=C(/C)C=N.O; activation energy 78 ± 1 kcal/mol
4. CNCC(C)=C=N.O; activation energy 82 ± 1 kcal/mol
5. C.CNCC(=O)C=N; activation energy 90 ± 1 kcal/mol
6. CC(=O)C=N.CNC; activation energy 93 ± 1 kcal/mol

**CC(C)(C)COC(S)CN**
1. CC(C)(C)CO.NCC=S; activation energy 39 ± 1 kcal/mol
2. CC(C)(C)CO.N/C=C\S; activation energy 75 ± 1 kcal/mol
3. CC(C)(C)COC=S.CN; activation energy 77 ± 1 kcal/mol
4. CC(C)(C)C=O.NC[CH-][SH2+]; activation energy 83 ± 1 kcal/mol